Addition, calculated (gas phase, no zero-point energy; relative to separate molecules; closed-shell steps only)

barrier, reaction energy in kcal/mol
C=CCSCO.FC1C2=C1ON=C2 | OCS/C=C/C[C@]12ON=C[C@H]1[C@H]2F | 9.0 ± 0.9 | -64.7 ± 0.9
CP(C)C.S=C=NCS | C[PH](C)(C)SCN=C=S | 15.9 ± 0.6 | 8.8 ± 0.6
Br.Nc1ccc(CN=C=S)cc1 | Nc1ccc(CNC(=S)Br)cc1 | 17.6 ± 0.8 | -11.2 ± 0.9
C#CCN=C=S.CC(=O)O | C#CC/N=C(/S)OC(C)=O | 23.9 ± 0.7 | 5.4 ± 0.7
C=P.NCCN=C=S | NC/C=N/C(=S)CP | 30.0 ± 0.6 | -12.7 ± 0.6
C1=CCC=C1.S=C=NCBr | S=C(NCBr)C1C=CC=C1 | 34.7 ± 0.8 | -19.6 ± 0.7
C1=CCC=C1.Nc1ccc(CN=C=S)cc1 | Nc1ccc(/C=N\C(=S)C2CC=CC2)cc1 | 34.9 ± 1.1 | -10.4 ± 1.1
C#N.C=CCN=C=S | N=CC/C=C/N=C=S | 35.1 ± 0.6 | -11.8 ± 0.6
CO.S=C=NCC1CC1 | CO/C(S)=N\CC1CC1 | 39.4 ± 0.6 | -0.6 ± 0.6
C=CC(=C)C.CC(=O)CCN=C=S | C=C(CCN=C=S)OC(C)C(=C)C | 40.1 ± 0.9 | -3.7 ± 0.9
C=P.CN=C=S | C=PS/C=N/C | 40.6 ± 0.5 | -16.8 ± 0.4
BO.N#CCCN=C=S | BOC(=S)NCCC#N | 41.1 ± 0.6 | -11.0 ± 0.6
BO.CC(C)CN=C=S | BOC(=S)NCC(C)C | 41.3 ± 0.6 | -9.3 ± 0.6
N/C=C/C=C\P.NC1OC1=C=S | N[C@H](/C=C\CP)[C@]1(N)OC1=C=S | 43.6 ± 0.8 | -22.4 ± 0.8
Br.S=C=NCc1ccncc1 | S=C=NCC1(Br)C=CN=CC1 | 43.7 ± 0.8 | 10.2 ± 0.8
C=P.CN(C)CN=C=S | C=PS/C=N\CN(C)C | 47.9 ± 0.7 | -16.1 ± 0.6
C#N.S=C=NCc1ccc(Cl)cc1 | N#CC1C=C(Cl)CC=C1CN=C=S | 57.5 ± 0.9 | 5.6 ± 0.9
C=P.NCCN=C=S | C=P/C(S)=N\CCN | 58.3 ± 0.6 | -4.0 ± 0.6
C=CCN=C=S.c1ccncc1 | C=C/C=N/C(=S)C1CC=CC=N1 | 59.2 ± 0.8 | 18.5 ± 0.8
FC(F)CN=C=S.Oc1ccccc1 | OC1(C(=S)/N=C\C(F)F)C=CC=CC1 | 63.8 ± 1.0 | 30.3 ± 1.0
CC#CCN=C=S.CN(C)C | CC#CC/N=C(/S)CN(C)C | 68.4 ± 2.2 | -4.2 ± 0.8
CO.S=C=NCc1ccccc1 | COC1(CN=C=S)C=CCC=C1 | 68.7 ± 0.9 | 15.3 ± 0.8
CBC.S=C=NCCCl | CBC/C(S)=N\CCCl | 71.5 ± 0.6 | -4.0 ± 0.6
CS.S=C=NCc1ccc(Cl)cc1 | S=C=NCC1=CCC(Cl)=CC1CS | 72.3 ± 0.9 | 7.3 ± 0.9
C=CN(C)C.CN=C=S | C=CN(C)C/C(S)=N\C | 77.7 ± 0.6 | -1.9 ± 0.6